Calculated relative energies of isomers, kcal/mol (gas phase, electronic energies; best shapes found; from a machine-learned potential, ±0.6 kcal/mol)

C[C@H]1NC[SiH2][C@@H](O)O1 < C/C=N/C[SiH2]C(O)O < CC(O)NC[SiH2]C=O < C=COC(O)[SiH2]CN < C/C=[NH+]/C[SiH-]C(O)O
0.0, 2.6, 6.5, 17.6, 41.8

C=CC#[N+][C-](C#N)C#N < N#CC1=NC2=CCN=C21 < N#CC1=C=NCC=C=N1 < C#C[N-]C(=C=[N+]=C)C#N
0.0, 14.1, 26.8, 42.7

C[C@]1(N)CC[C@@](C)(O)C1 < CCC(C)(N)CC(C)=O < C=C(O)CC(C)(N)CC < CC[C@]1(C)C[C@@](C)(O)N1
0.0, 6.1, 17.9, 18.8

C=C(C)CP < CC(C)C=P < C=CCCP < C[C@H]1C[C@H]1P
0.0, 0.1, 3.4, 7.8